[1,3] shift of a group: 10 computed examples (electronic energies, gas phase; closed-shell steps only)

reaction energy, barrier in kJ/mol
O=C(SP)C1CC1 → POC(=S)C1CC1: 43 ± 2, 122 ± 2
C#CC1=C(CC)C1 → CCC1=C=C=CC1: 130 ± 8, 286 ± 1
CC(S)/N=C(\Cl)CCO → C/C=N\C(S)(Cl)CCO: 57 ± 3, 262 ± 3
S=CC1CN1 → C1=CSNC1: -59 ± 1, 187 ± 8
COC(N)=C=C(C)CBr → C/C(CBr)=C(\C)C(N)=O: -206 ± 3, 230 ± 3
CN=C=C[C@@]1(F)SS[C@@H]1CN → C/N=C1\C=C(F)C(CN)SS1: -96 ± 3, 144 ± 9
COC(Cl)=C=C(C)N → C/C(N)=C(/C)C(=O)Cl: -209 ± 2, 244 ± 2
CSC(P)OC#CC=O → C#CC(=O)OC(P)SC: -100 ± 3, 269 ± 3
CP(C)C/C=[NH+]/[B-](F)(F)F → CP(C)CC(F)NB(F)F: 70 ± 3, 172 ± 3
C/C(N)=C/C(F)N(C)C → CN(C)/C=C\C(C)(N)F: 24 ± 3, 184 ± 3